Computed reactions, easiest found (gas phase, no zero-point energy; products apart; closed-shell steps only; from a machine-learned potential)

reaction, barrier, reaction energy (kcal/mol)
C[C@@H]1S[C@H]1[C@@]1(Cl)CC[C@H]1C>>C/C(S)=C/[C@@]1(Cl)CC[C@H]1C  59.1 ± 2.1  4.4 ± 0.7
NCCC/C=C/O>>OCC1CCCN1  60.8 ± 0.5  -10.9 ± 0.5
NCCC/C=C/O>>NCCCCC=O  63.9 ± 0.5  -9.0 ± 0.5
NCCC/C=C/O>>C=CC/C=C/O.N  71.5 ± 0.5  14.1 ± 0.5
NCCC/C=C/O>>NC[C@@H]1C[C@H]1CO  82.3 ± 2.1  8.8 ± 0.5
NCCC/C=C/O>>C=N.CC/C=C/O  106.4 ± 0.5  21.0 ± 0.5
ClC12C=C1CC=CO2>>O=C[C@@H]1C[C@@]12C=C2Cl  39.5 ± 0.6  17.3 ± 0.6
ClC12C=C1CC=CO2>>O=C[C@@H]1CC2=C(Cl)[C@@H]21  61.4 ± 0.6  37.3 ± 0.6
ClC12C=C1CC=CO2>>O=CCCC1=C=C1Cl  67.4 ± 0.6  20.1 ± 0.6